Reactions found by calculation (gas phase, no zero-point energy; products apart; closed-shell steps only; ±3 kJ/mol)

O=C(NOc1ccccc1)[NH:1]C=[CH2:2] → O=C(NOc1ccccc1)/[N:1]=C\[CH3:2] (rearrangement): broken N1-H3; formed C2-H3; barrier 320 kJ/mol   ΔE = 7 kJ/mol

---

N#Cc1ccc(NC([NH:1]C#N)=[O:2])cc1 → N#Cc1ccc(N/C(=[N:1]\C#N)[OH:2])cc1 ([1,3] hydrogen shift): broken N1-H3; formed O2-H3; barrier 188 kJ/mol   ΔE = 32 kJ/mol

N#Cc1ccc([NH:2]C(=O)[NH:1]C#N)cc1 → N#Cc1ccc([NH2+:2]/C([O-])=[N:1]/C#N)cc1 ([1,3] hydrogen shift): broken N1-H3; formed N2-H3; barrier 211 kJ/mol   ΔE = 125 kJ/mol

N#Cc1ccc([NH:3][C:2](=O)[NH:1]C#N)cc1 → N#C[NH2:1].N#Cc1ccc([N:3]=[C:2]=O)cc1 (fragmentation): broken N1-C2, N3-H4; formed N1-H4; barrier 233 kJ/mol   ΔE = 89 kJ/mol

N#Cc1ccc(NC(=O)[NH:1]C#[N:2])cc1 → N#Cc1ccc(NC(=O)[N:1]=C=[NH:2])cc1 (rearrangement): broken N1-H3; formed N2-H3; barrier 346 kJ/mol   ΔE = 18 kJ/mol

N#CNC(=O)[NH:1]c1ccc(C#N)c[cH:2]1 → N#CNC(=O)/[N:1]=C1/C=CC(C#N)=C[CH2:2]1 (rearrangement): broken N1-H3; formed C2-H3; barrier 354 kJ/mol   ΔE = 134 kJ/mol

---

COCNC(=[O:1])[NH:2][SiH3] → COCN/C([OH:1])=[N:2]\[SiH3] ([1,3] hydrogen shift): broken N2-H3; formed O1-H3; barrier 191 kJ/mol   ΔE = 66 kJ/mol

C[O:3][CH2:2][NH:1]C(=O)N[SiH3] → C[OH:3].O=C(N[SiH3])[N:1]=[CH2:2] (loss of methanol): broken N1-H4, C2-O3; formed O3-H4; barrier 222 kJ/mol   ΔE = 101 kJ/mol

COC[NH:1][C:2](=O)[NH:3][SiH3] → COC[NH2:1].O=[C:2]=[N:3][SiH3] (fragmentation): broken N1-C2, N3-H4; formed N1-H4; barrier 222 kJ/mol   ΔE = 66 kJ/mol

COC[NH:1][C:2](=O)[NH:3][SiH3] → COC[N:1]=[C:2]=O.[SiH3][NH2:3] (fragmentation): broken N1-H4, C2-N3; formed N3-H4; barrier 235 kJ/mol   ΔE = 112 kJ/mol

C[O:4][CH2:3][NH:1][C:2](=O)N[SiH3] → C[O:4][C:2](=O)N[SiH3].[NH:1]=[CH2:3] (fragmentation): broken N1-C2, C3-O4; formed C2-O4; barrier 289 kJ/mol   ΔE = 75 kJ/mol

---

N#CCNC(=[O:1])[NH:2][C:3](=O)[OH:4] → N#CCNC([OH:1])=[NH:2].O=[C:3]=[O:4] (loss of carbon dioxide): broken N2-C3, O4-H5; formed O1-H5; barrier 77 kJ/mol   ΔE = 57 kJ/mol

N#CC[NH:1][C:2](=O)[NH:3]C(O)=[O:4] → N#CC[N:1]=[C:2]=O.OC(=[NH:3])[OH:4] (fragmentation): broken N1-H5, C2-N3; formed O4-H5; barrier 160 kJ/mol   ΔE = 167 kJ/mol

N#CCNC(=[O:1])[NH:2]C(=O)O → N#CCN/C([OH:1])=[N:2]\C(=O)O ([1,3] hydrogen shift): broken N2-H3; formed O1-H3; barrier 170 kJ/mol   ΔE = 49 kJ/mol

N#CC[NH:1][C:2](=O)[NH:3]C(=O)O → N#CC[N:1]=[C:2]=O.O=C(O)[NH2:3] (fragmentation): broken N1-H4, C2-N3; formed N3-H4; barrier 244 kJ/mol   ΔE = 89 kJ/mol